Loss of formaldehyde: 6 computed examples (electronic energies, gas phase; products apart; closed-shell steps only; machine-learned potential)

barrier, reaction energy in kJ/mol
C=C(CC)C(CO)C(F)=S>>C=C(/C=C(\F)S)CC.C=O  166 ± 3  108 ± 3
COC(CO)C(=O)CO>>C=O.CO/C=C(\O)CO  199 ± 2  127 ± 2
OCc1cccc(CCl)c1>>C=O.ClCc1ccccc1  381 ± 3  81 ± 3
C/C=C1\C=C(Cl)C(OC)CC1>>C/C=C1/CCC=C(Cl)C1.C=O  216 ± 3  56 ± 3
O=C(CCO)CCC(=O)C(=O)O>>C=C(O)CCC(=O)C(=O)O.C=O  182 ± 2  143 ± 2
CSC(=O)CCC=O>>C=CC(=O)SC.C=O  338 ± 2  134 ± 2